Loss of methane, calculated (gas phase, electronic energies; closed-shell steps only; from a machine-learned potential)

barrier in kJ/mol
CC(C)/C=C1/CCOP(C)C1>>C.C/C=C/C1=CP(C)OCC1  337 ± 3
CC(=O)NC1C[O+]1[B-](F)(F)F>>C.O=C=NC1C[O+]1[B-](F)(F)F  375 ± 3
COCC1=NCCC1>>C.O=CC1=NCCC1  379 ± 9
COC(C)(O)CSS>>C.COC(=O)CSS  334 ± 2
COCC(C)(O)CO>>C.COCC(=O)CO  388 ± 1
CC=C=C(O)CCl>>C.C#CC(=O)CCl  353 ± 2
C[C@H](CF)C[C@H](C)N>>C.CC(/C=C/N)CF  458 ± 2
CNC(C)(C)C(C)(NN)OC>>C.C/N=C(\C)C(C)(NN)OC  350 ± 9
C=C(C)[C@](C)(CF)[Si@H](C)N>>C.C=C(C)C(C)(CF)[SiH]=N  341 ± 3
CCOC(C)(C)S>>C.CCOC(C)=S  370 ± 9
C=C/N=C(\C)CCBO>>C.C=C/N=C1/CCBO1  365 ± 3
CN=C=NNC(C)C>>C.C/C=N\N=C=NC  409 ± 2
CC(F)C1=C(S)CC1>>C.F/C=C1\CCC1=S  293 ± 2
C=C(OC)C(C)(N)N>>C.C=C(OC)C(=N)N  377 ± 9